Computed reactions and their energies (electronic energies, gas phase; products apart; closed-shell steps only; from a machine-learned potential)

reactant: CCC(Cl)CCBr
product: C/C=C\CCBr.Cl
reaction energy: 86 ± 2 kJ/mol

reactant: CCC(Cl)CCBr
product: CC/C=C/CBr.Cl
reaction energy: 83 ± 2 kJ/mol

reactant: CCC(Cl)CCBr
product: CC/C=C\CBr.Cl
reaction energy: 88 ± 2 kJ/mol

reactant: CCC(Cl)CCBr
product: C/C=C/CCBr.Cl
reaction energy: 82 ± 2 kJ/mol

reactant: CCC(Cl)CCBr
product: Br.C=CC(Cl)CC
reaction energy: 93 ± 2 kJ/mol

reactant: CCC(Cl)CCBr
product: CC(CCl)CCBr
reaction energy: 8 ± 2 kJ/mol

reactant: CCC(Cl)CCBr
product: CCC(CCl)CBr
reaction energy: 5 ± 2 kJ/mol

reactant: CC[C@]1(SCN)NN[C@H](O)O1
product: CCC(O)(NNC=O)SCN
reaction energy: -29 ± 3 kJ/mol

reactant: CC(C)(CS)CCS
product: C=CC(C)(C)CS.S
reaction energy: 81 ± 2 kJ/mol

reactant: CC(C)(CS)CCS
product: C=S.CC(C)CCS
reaction energy: 113 ± 2 kJ/mol

reactant: CC(C)(CS)CCS
product: CC(C)(CS)CC=S.[H][H]
reaction energy: 137 ± 2 kJ/mol

reactant: CC(C)(CS)CCS
product: C=S.CC(C)(C)CS
reaction energy: 101 ± 2 kJ/mol

reactant: CC(C)(CS)CCS
product: C=CS.CC(C)CS
reaction energy: 96 ± 2 kJ/mol

reactant: CNC(CO)C(C)=N
product: C=O.CN/C=C(/C)N
reaction energy: 87 ± 2 kJ/mol

reactant: CNC(CO)C(C)=N
product: C/C(N)=C/CO.C=N
reaction energy: 74 ± 2 kJ/mol

reactant: CNC(CO)C(C)=N
product: C=C(NC)C(C)=N.O
reaction energy: 4 ± 2 kJ/mol

reactant: CNC(CO)C(C)=N
product: C/N=C\C(C)=N.CO
reaction energy: 101 ± 2 kJ/mol

reactant: CNC(CO)C(C)=N
product: CC#N.CNCCO
reaction energy: 22 ± 2 kJ/mol

reactant: CC1(N)C(=S)C1=S
product: C/C(N)=C1\SC1=S
reaction energy: -121 ± 9 kJ/mol

reactant: C=C1NC2(N)C(C)=C2O1
product: C=C([NH-])OC1=C(C)C1=[NH2+]
reaction energy: -24 ± 3 kJ/mol

reactant: C=C1NC2(N)C(C)=C2O1
product: C=C=N.CC1=C(N)C1=O
reaction energy: -80 ± 3 kJ/mol